Lowest calculated barriers found (electronic energies, gas phase; reactants and products apart; closed-shell steps only)

From C[C@H](CN=O)[C@@]1(O)CN1

| product | barrier (kJ/mol) | reaction energy (kJ/mol) | kind |
|---|---|---|---|
| CC(CN=O)C(=O)CN | 172 ± 3 | -84 ± 3 |  |
| [CH2-]/[NH+]=C(\O)C(C)CN=O | 217 ± 3 | +103 ± 3 | ring opening |
| C/N=C(/O)C(C)CN=O | 265 ± 3 | -79 ± 3 |  |
| C/N=C(\O)C(C)CN=O | 274 ± 3 | -78 ± 3 |  |

From CO[C@H]1CS[C@@H](OC)O1

| product | barrier (kJ/mol) | reaction energy (kJ/mol) | kind |
|---|---|---|---|
| CO/C=C/SC(O)OC | 280 ± 3 | +59 ± 3 |  |
| COCC(OC)OC=S | 325 ± 3 | +60 ± 3 |  |
| C=C(OC)OC(S)OC | 340 ± 9 | +85 ± 3 |  |

From C=CC(C)CC(=O)/C=C/C

| product | barrier (kJ/mol) | reaction energy (kJ/mol) | kind |
|---|---|---|---|
| C=C(/C=C/C)OC/C=C/C | 195 ± 2 | +73 ± 2 | [3,3] sigmatropic shift |
| C=C1O/C(=C\CC)CC1C | 348 ± 2 | -13 ± 2 |  |
| C/C=C/C(=O)[C@H]1CC[C@H]1C | 351 ± 9 | +11 ± 2 |  |

From N=CNCPS.O=NCO.O=S=S

| product | barrier (kJ/mol) | reaction energy (kJ/mol) | kind |
|---|---|---|---|
| O/C=N\O.O=S(S)/N=C/NCPS | 25 ± 4 | -115 ± 4 |  |

From CCP1SC1C(=O)CCl

| product | barrier (kJ/mol) | reaction energy (kJ/mol) | kind |
|---|---|---|---|
| C/C=P\S/C=C(\O)CCl | 157 ± 3 | +61 ± 3 |  |
| CCPC(=S)C(=O)CCl | 250 ± 9 | +85 ± 3 |  |
| C/C=P/S/C=C(/O)CCl | 258 ± 3 | +77 ± 3 |  |
| C/C=P/C(S)C(=O)CCl | 269 ± 3 | +93 ± 3 |  |
| CCP1S/C1=C(/O)CCl | 270 ± 3 | +59 ± 3 | [1,3] hydrogen shift |
| CCP1SC1/C(O)=C\Cl | 276 ± 3 | +33 ± 3 | [1,3] hydrogen shift |

From C=C1OCCP1C(=O)Br

| product | barrier (kJ/mol) | reaction energy (kJ/mol) | kind |
|---|---|---|---|
| C=C1OCCP1Br.[C-]#[O+] | 154 ± 3 | -36 ± 3 | loss of carbon monoxide |
| C=C1OCCC(=O)P1Br | 171 ± 3 | -19 ± 3 |  |
| O=C(Br)CC1=PCCO1 | 205 ± 3 | -11 ± 3 | [1,3] shift of a group |
| C=CP(C(C)=O)C(=O)Br | 309 ± 9 | +12 ± 3 |  |
| C=CP(C(=C)O)C(=O)Br | 332 ± 3 | +59 ± 3 |  |
| C#CP(CCO)C(=O)Br | 343 ± 3 | +114 ± 3 |  |